Computed reactions, easiest found (gas phase, electronic energies; reactants and products apart; closed-shell steps only; from a machine-learned potential)

From CC(C)OC(=N)N
- C=CC.NC(N)=O: Ea = 48.6 ± 0.5 kcal/mol   ΔE 3.1 ± 0.5 kcal/mol  (loss of propene)
- CC(C)NC(N)=O: Ea = 56.6 ± 0.5 kcal/mol   ΔE -17.9 ± 0.5 kcal/mol  ([1,3] shift of a group)
- CC(C)O.N=C=N: Ea = 59.5 ± 0.5 kcal/mol   ΔE 25.6 ± 0.5 kcal/mol
- C=CC.N=C(N)O: Ea = 67.9 ± 0.5 kcal/mol   ΔE 18.0 ± 0.5 kcal/mol  (loss of propene)
- CC(C)OC#N.N: Ea = 68.8 ± 0.5 kcal/mol   ΔE 26.0 ± 0.5 kcal/mol  (loss of ammonia)
- CC(C)O.N#CN: Ea = 71.9 ± 0.5 kcal/mol   ΔE 22.1 ± 0.5 kcal/mol

* * *

From C=C(C)C(N)N.CC(=N)C1=NC1
- CC(=N)C1CN1CC(C)=C(N)N: Ea = 31.0 ± 0.8 kcal/mol   ΔE -32.0 ± 0.8 kcal/mol  (addition)
- C=C(NCC(C)C(N)N)C1=NC1: Ea = 41.2 ± 0.8 kcal/mol   ΔE -17.8 ± 0.8 kcal/mol  (addition)
- C=C(C)C(N)NC(C)=N.[C]1CN1: Ea = 50.2 ± 0.8 kcal/mol   ΔE 28.6 ± 0.8 kcal/mol
- C/C(N)=C1\CN1/C=C(\C)C(N)N: Ea = 51.1 ± 0.8 kcal/mol   ΔE -11.3 ± 0.8 kcal/mol  (addition)
- C.C=C(C)C(N)NC(=N)C1=NC1: Ea = 78.6 ± 0.8 kcal/mol   ΔE -8.2 ± 0.8 kcal/mol

* * *

From C=N/C(O)=C(\N)C(C)/C=C/O
- CC(/C=C/O)[C-]1[NH2+]CN=C1O: Ea = 29.8 ± 0.8 kcal/mol   ΔE 20.9 ± 0.8 kcal/mol  (ring closure (ring of 5))
- C/N=C(/O)C(=N)C(C)/C=C/O: Ea = 32.7 ± 0.8 kcal/mol   ΔE -7.2 ± 0.8 kcal/mol  ([1,5] hydrogen shift)
- C.C=NC(=O)/C(N)=C\C=C\O: Ea = 64.8 ± 0.8 kcal/mol   ΔE 2.7 ± 0.8 kcal/mol  (loss of methane)

* * *

From C/N=C/ON=C1CC1
- CN(C=O)CCC#N: Ea = 32.9 ± 0.6 kcal/mol   ΔE -88.5 ± 0.6 kcal/mol

* * *

From CCC(=N)CCF
- C=CC(=N)CC.F: Ea = 61.2 ± 0.5 kcal/mol   ΔE 10.7 ± 0.5 kcal/mol  (loss of hydrogen fluoride)
- CC/C(N)=C/CF: Ea = 63.4 ± 0.5 kcal/mol   ΔE 1.7 ± 0.5 kcal/mol  ([1,3] hydrogen shift)
- CC/C(N)=C\CF: Ea = 65.3 ± 0.5 kcal/mol   ΔE 3.3 ± 0.5 kcal/mol  ([1,3] hydrogen shift)
- NC1(CCF)CC1: Ea = 74.5 ± 2.1 kcal/mol   ΔE 15.0 ± 0.5 kcal/mol
- CCC#N.CCF: Ea = 99.3 ± 0.6 kcal/mol   ΔE 4.4 ± 0.5 kcal/mol
- CC=C=N.CCF: Ea = 100.1 ± 0.5 kcal/mol   ΔE 31.8 ± 0.5 kcal/mol

* * *

From CC(O)(CO)CC#N
- C=C=N.CC(=O)CO: Ea = 53.9 ± 0.6 kcal/mol   ΔE 38.0 ± 0.6 kcal/mol
- CC1(O)COC(=N)C1: Ea = 63.9 ± 0.6 kcal/mol   ΔE -1.6 ± 0.6 kcal/mol
- C/C(=C/C#N)CO.O: Ea = 65.2 ± 0.6 kcal/mol   ΔE 15.5 ± 0.6 kcal/mol  (loss of water)
- C=C(O)CO.C=C=N: Ea = 73.2 ± 0.6 kcal/mol   ΔE 51.1 ± 0.6 kcal/mol
- C/C(=C\O)CC#N.O: Ea = 77.1 ± 0.6 kcal/mol   ΔE 14.6 ± 0.6 kcal/mol  (loss of water)
- CC(=O)CC#N.CO: Ea = 88.5 ± 0.6 kcal/mol   ΔE 18.2 ± 0.6 kcal/mol  (loss of methanol)
- C.N#CCC(=O)CO: Ea = 89.3 ± 0.6 kcal/mol   ΔE 13.4 ± 0.6 kcal/mol  (loss of methane)
- CC(O)(C=C=N)CO: Ea = 96.3 ± 0.6 kcal/mol   ΔE 27.0 ± 0.6 kcal/mol
- C=O.CC(O)CC#N: Ea = 101.2 ± 0.6 kcal/mol   ΔE 23.1 ± 0.6 kcal/mol  (loss of formaldehyde)
- N=C1CC(O)(CO)C1: Ea = 107.4 ± 0.6 kcal/mol   ΔE 23.4 ± 0.6 kcal/mol

* * *

From C=C(CC)COCN
- C=C(C)CC.NC=O: Ea = 48.1 ± 0.6 kcal/mol   ΔE -12.3 ± 0.6 kcal/mol
- C=C(CC)CN.C=O: Ea = 57.8 ± 0.6 kcal/mol   ΔE 15.9 ± 0.6 kcal/mol  (loss of formaldehyde)
- C=C(CC)CO.C=N: Ea = 60.2 ± 0.6 kcal/mol   ΔE 18.9 ± 0.6 kcal/mol
- C=C(C=O)CC.CN: Ea = 67.3 ± 0.6 kcal/mol   ΔE 6.2 ± 0.6 kcal/mol  (loss of methylamine)
- CCC1(C)COCN1: Ea = 81.4 ± 0.6 kcal/mol   ΔE -12.5 ± 0.6 kcal/mol

* * *

From C[C@@H](CBr)[C@@H](Cl)[C@](C)(O)F
- CC(=O)[C@H](Cl)[C@@H](C)CBr.F: Ea = 46.8 ± 0.7 kcal/mol   ΔE 10.3 ± 0.7 kcal/mol  (loss of hydrogen fluoride)
- C/C(O)=C(/Cl)C(C)CBr.F: Ea = 54.4 ± 0.7 kcal/mol   ΔE 20.9 ± 0.7 kcal/mol  (loss of hydrogen fluoride)
- C=C(O)[C@H](Cl)[C@@H](C)CBr.F: Ea = 56.2 ± 0.7 kcal/mol   ΔE 21.8 ± 0.7 kcal/mol  (loss of hydrogen fluoride)
- Br.C=C(C)[C@@H](Cl)[C@](C)(O)F: Ea = 58.4 ± 0.7 kcal/mol   ΔE 20.4 ± 0.7 kcal/mol  (loss of hydrogen bromide)
- C/C(=C/C(C)(O)F)CBr.Cl: Ea = 64.7 ± 0.7 kcal/mol   ΔE 18.9 ± 0.7 kcal/mol  (loss of hydrogen chloride)
- C[C@@H](Br)C[C@@H](Cl)[C@](C)(O)F: Ea = 77.8 ± 0.8 kcal/mol   ΔE 0.3 ± 0.7 kcal/mol
- C/C(F)=C(\Cl)C(C)CBr.O: Ea = 81.1 ± 0.7 kcal/mol   ΔE 23.9 ± 0.7 kcal/mol  (loss of water)
- CC(=O)F.CC(CCl)CBr: Ea = 92.9 ± 0.7 kcal/mol   ΔE 5.8 ± 0.7 kcal/mol
- C.C[C@@H](CBr)[C@@H](Cl)C(=O)F: Ea = 96.2 ± 0.7 kcal/mol   ΔE 8.6 ± 0.7 kcal/mol  (loss of methane)